Loss of ethane: 5 computed examples (gas phase, no zero-point energy; closed-shell steps only; from a machine-learned potential)

(barrier; kcal/mol)
CCC(F)/C(O)=C(/C)S | CC.CC(=S)/C(O)=C/F | 69.4 ± 0.6
CCC(C)(C=S)NC=O | C/C(C=S)=N/C=O.CC | 100.2 ± 0.6
CC[C@@]1(NC)C[C@@H]1BO | C/N=C1/CC1BO.CC | 112.5 ± 0.6
CCN(C)/C(=C(\N)F)C(C)C | C/N=C(/C(=N)F)C(C)C.CC | 61.8 ± 2.1
CCS[C@@](C)(CC)[C@H](C)Br | CC.CCS/C(C)=C(/C)Br | 118.4 ± 0.7